Calculated reactions, lowest barriers found (gas phase, no zero-point energy; products apart; machine-learned potential)

# CCC1=CC(CO)C1
  C=C(/C=C/CO)CC   reaction energy -9.2 ± 0.3 kcal/mol   barrier 36.6 ± 0.3 kcal/mol
  C=C(/C=C\CO)CC   reaction energy -5.3 ± 0.3 kcal/mol   barrier 37.9 ± 0.3 kcal/mol
  C=O.CCC1C=CC1   reaction energy 22.6 ± 0.3 kcal/mol   barrier 50.5 ± 0.3 kcal/mol
  CC[C@@]12C[C@@H](CO1)C2   reaction energy -6.7 ± 0.3 kcal/mol   barrier 66.6 ± 0.3 kcal/mol
  CC[C@H]1C[C@@H]2CO[C@H]12   reaction energy 8.8 ± 0.3 kcal/mol   barrier 71.6 ± 0.3 kcal/mol
  C=C1C=C(CC)C1.O   reaction energy 9.1 ± 0.3 kcal/mol   barrier 73.7 ± 0.4 kcal/mol
  CCC1=CCC(O)C1   reaction energy -26.3 ± 0.3 kcal/mol   barrier 89.3 ± 0.3 kcal/mol
  C=O.CCC1=CCC1   reaction energy 20.3 ± 0.3 kcal/mol   barrier 91.9 ± 0.3 kcal/mol

---

# C#CCC1C=C(CF)C1
  C#CC/C=C/C(=C)CF   reaction energy -9.6 ± 0.6 kcal/mol   barrier 35.3 ± 0.6 kcal/mol
  FC[C@@]12C=C=C[C@@H](C1)C2   reaction energy 18.3 ± 0.7 kcal/mol   barrier 71.3 ± 0.6 kcal/mol
  C#CCC1=CC(=C)C1.F   reaction energy 10.2 ± 0.6 kcal/mol   barrier 74.2 ± 0.7 kcal/mol
  C=C=C.FCC1=CC=C1   reaction energy 60.2 ± 0.6 kcal/mol   barrier 77.7 ± 0.6 kcal/mol
  C=C1C[C@H]2CC(F)=C[C@@H]12   reaction energy -35.4 ± 0.6 kcal/mol   barrier 91.5 ± 0.7 kcal/mol

---

# C[Si](C)(C)C1=CC(CN)C1
  C=C(/C=C/CN)[Si](C)(C)C   reaction energy -8.9 ± 0.7 kcal/mol   barrier 35.4 ± 0.7 kcal/mol
  C=N.C[Si](C)(C)C1C=CC1   reaction energy 25.8 ± 0.7 kcal/mol   barrier 54.0 ± 0.7 kcal/mol
  C=CC/C(=C\N)[Si](C)(C)C   reaction energy -13.4 ± 0.7 kcal/mol   barrier 76.5 ± 0.7 kcal/mol
  C#C[Si](C)(C)C.C=CCN   reaction energy 23.7 ± 0.7 kcal/mol   barrier 77.7 ± 2.1 kcal/mol
  C[Si](C)(C)[C@H]1C=C[C@@H]1CN   reaction energy 1.9 ± 0.7 kcal/mol   barrier 79.5 ± 0.7 kcal/mol

---

# CN(C)C1C=CC1
  C=C/C=C/N(C)C   reaction energy -16.8 ± 0.5 kcal/mol   barrier 23.0 ± 0.5 kcal/mol
  C1=CCC1.C=NC   reaction energy 16.3 ± 0.5 kcal/mol   barrier 53.5 ± 0.5 kcal/mol
  C[NH+](C)C1C=C[CH-]1   reaction energy 59.3 ± 0.5 kcal/mol   barrier 64.3 ± 0.5 kcal/mol

---

# O=C(O)CC1C=C(S)C1
  C=C(S)/C=C/CC(=O)O   reaction energy -7.7 ± 0.6 kcal/mol   barrier 34.1 ± 0.6 kcal/mol
  C=C(S)/C=C\CC(=O)O   reaction energy -4.5 ± 0.6 kcal/mol   barrier 38.3 ± 0.6 kcal/mol
  O=C(O)CC1CC(=S)C1   reaction energy -5.6 ± 0.6 kcal/mol   barrier 51.7 ± 0.6 kcal/mol
  O=C1C[C@@H]2C[C@@](S)(C2)O1   reaction energy -5.5 ± 0.6 kcal/mol   barrier 53.3 ± 0.6 kcal/mol
  O=C1C[C@H]2C[C@H](S)[C@H]2O1   reaction energy -9.0 ± 0.6 kcal/mol   barrier 62.1 ± 0.6 kcal/mol
  CC(C=C=S)CC(=O)O   reaction energy -5.9 ± 0.6 kcal/mol   barrier 67.1 ± 0.6 kcal/mol

---

# CCC1C=C(C2CCC2)C1
  C=C(/C=C/CC)C1CCC1   reaction energy -9.7 ± 0.4 kcal/mol   barrier 35.2 ± 0.4 kcal/mol
  C=C(CC)C1=CC(CC)C1   reaction energy -9.7 ± 0.4 kcal/mol   barrier 79.5 ± 2.0 kcal/mol

---

# NC1C=C(F)C1
  C=C(F)/C=C/N   reaction energy -15.4 ± 0.4 kcal/mol   barrier 23.0 ± 0.4 kcal/mol
  C=C(F)/C=C\N   reaction energy -15.9 ± 0.4 kcal/mol   barrier 37.2 ± 0.5 kcal/mol
  C=C(F)CC=N   reaction energy -11.7 ± 0.4 kcal/mol   barrier 60.7 ± 0.4 kcal/mol
  [NH3+]C1C=C(F)[CH-]1   reaction energy 62.0 ± 0.4 kcal/mol   barrier 65.9 ± 0.4 kcal/mol
  F[C@H]1C[C@@H]2N[C@H]12   reaction energy 12.7 ± 0.4 kcal/mol   barrier 83.8 ± 0.4 kcal/mol
  C/C(F)=C\C=N   reaction energy -16.8 ± 0.4 kcal/mol   barrier 86.8 ± 0.4 kcal/mol

---

# N#CC1=CC(c2ccncc2)C1
  C=C(C#N)/C=C/c1ccncc1   reaction energy -12.4 ± 0.8 kcal/mol   barrier 29.6 ± 0.8 kcal/mol